Easiest reactions found, calculated (electronic energies, gas phase; products apart; closed-shell steps only; machine-learned potential, ±2 kJ/mol)

Start: CNCOCC(C)F

| product | reaction energy (kJ/mol) | barrier (kJ/mol) |
|---|---|---|
| CC(F)C=O.CNC | 49 | 260 |
| C/C=C/OCNC.F | 46 | 265 |
| CNCOC(C)CF | 4 | 321 |
| CC(C)F.CNC=O | -64 | 411 |
| CCC(F)OCNC | -21 | 467 |

Start: CSCC(C)C=S

| product | reaction energy (kJ/mol) | barrier (kJ/mol) |
|---|---|---|
| CC1[CH-][S+](C)SC1 | 101 | 222 |
| CSC/C(C)=C/S | -13 | 264 |
| CC1CSCC1=S.[H][H] | 51 | 322 |

Start: C=CC(N=C)(OC)C(=C)N

| product | reaction energy (kJ/mol) | barrier (kJ/mol) |
|---|---|---|
| C=C[C@]1(OC)N2CC[C@]21N | 53 | 154 |
| C=C/C(=N/C)C(=C)N.C=O | 42 | 184 |
| C=N/C(=C/C)C(=C)N.C=O | 30 | 209 |
| C=CC1(OC)NCCC1=N | -75 | 269 |
| C=C/C(=N/C)OC.C=C=N | 88 | 275 |
| C=CC(N=C)(OC)C(C)=N | -9 | 276 |
| C=C=C(N=C)C(=C)N.CO | 113 | 277 |
| C=C=N.C=C[C]N=C.CO | 298 | 384 |

Start: CS[C@H]1CC[C@]1(F)Cl

| product | reaction energy (kJ/mol) | barrier (kJ/mol) |
|---|---|---|
| CSC1CC=C1F.Cl | 104 | 240 |
| CSC1=C(F)CC1.Cl | 89 | 242 |
| CSC1CC=C1Cl.F | 76 | 295 |
| CS[C@H]1C[C@H](Cl)[C@@H]1F | 14 | 330 |

Start: CC(S)=C=C(O)CS

| product | reaction energy (kJ/mol) | barrier (kJ/mol) |
|---|---|---|
| CC(=S)/C=C(/O)CS | -78 | 158 |
| CC#CC(=O)CS.S | 46 | 175 |
| C/C(S)=C/C(=O)CS | -122 | 176 |
| CC(=S)C#CCS.O | 54 | 195 |
| C=S.CC(S)C#CO | 176 | 225 |
| CC(S)=C=C=O.CS | 53 | 379 |

Start: CC(O)(S)C#COBr

| product | reaction energy (kJ/mol) | barrier (kJ/mol) |
|---|---|---|
| CC(=S)C#COBr.O | 24 | 163 |
| CC(=O)C#COBr.S | 25 | 181 |